Easiest calculated reactions found for CC(=O)N/C=C\O, by partner (gas phase, no zero-point energy; reactants and products apart; closed-shell steps only; from a machine-learned potential, ±3 kJ/mol)

barrier and reaction energy in kJ/mol
methanol → COC(C)=O.N/C=C\O   188   8
ammonia → CC(=O)NCC(N)O   231   -70
vinyl alcohol → CC(=O)/N=C/[C@H](O)[C@@H](C)O   150   -62
nitrone → CC(=O)N[C@H]1ON(C)C[C@H]1O   79   -119
water → CC(=O)NC(O)CO   239   -55